Isomers, calculated energies in kcal/mol (gas phase, no zero-point energy; best shapes found)

| isomer | energy |
|---|---|
| CC(CCC#N)OC(=O)CCN | 0.0 |
| CC(CCC#N)O/C(O)=C/CN | 23.6 ± 0.8 |
| C[C@@H](C[C@H]1C=N1)OC(=O)CCN | 44.6 ± 0.8 |

| isomer | energy |
|---|---|
| N=C(CF)/C(=C/Cl)CN | 0.0 |
| NCC(=C\Cl)/C(N)=C\F | 4.4 ± 0.7 |
| N=C(CF)C1(CCl)CN1 | 7.9 ± 0.7 |

| isomer | energy |
|---|---|
| C=C1CCC(OC(=O)CS)C1 | 0.0 |
| C#CCCC(C)OC(=O)CS | 27.1 ± 0.8 |
| C[C@@H]1CC=C=C[C@](O)(CS)O1 | 45.6 ± 0.8 |
| C#CCC[C@@H](C)O[C@]1(O)CS1 | 52.5 ± 0.8 |

| isomer | energy |
|---|---|
| CC(CC=O)OC(=O)CO | 0.0 |
| CC(/C=C\O)OC(=O)CO | 2.8 ± 0.4 |
| C[C@@H](CC=O)O[C@]1(O)CO1 | 31.9 ± 0.4 |

| isomer | energy |
|---|---|
| CNB=S | 0.0 |
| CSB=N | 14.5 ± 0.3 |
| CB1NS1 | 30.5 ± 0.3 |
| CB=NS | 32.4 ± 0.3 |
| CBN=S | 52.4 ± 2.0 |
| C=[B-]1[NH2+]S1 | 60.5 ± 0.3 |
| C=BNS | 60.9 ± 0.3 |

| isomer | energy |
|---|---|
| C=N[C@@]1(C)SC(=O)C[C@@H]1O | 0.0 |
| C=NC(=C)C(O)CC(=O)S | 20.5 ± 0.7 |
| C=NC(=C)C(O)CC(O)=S | 23.5 ± 0.7 |
| C=N[C@@]1(C)OC(S)=C[C@H]1O | 24.0 ± 0.7 |
| C=N[C@@]1(C)O[C@@H]1CC(=O)S | 27.7 ± 0.7 |
| C=[N+]=C(C)C(O)CC(=O)[S-] | 40.2 ± 0.7 |